Lowest calculated barriers found (gas phase, no zero-point energy; products apart; machine-learned potential)

Reactions of N=C[C@@]1([C@@H]2CCN2)OCC1=S
* [NH2+]=C[C@@]1([C@@H]2CCN2)OC=C1[S-], reaction energy 0.94 ± 0.03 eV, barrier 1.94 ± 0.03 eV
* N=C[C@]1([C@@H]2CCN2)S[C@@]12CO2, reaction energy 0.38 ± 0.03 eV, barrier 2.24 ± 0.03 eV
* C=CC1(C=N)OCC1=S.C=N, reaction energy 0.87 ± 0.03 eV, barrier 2.72 ± 0.09 eV
* N=C=C(C(=S)CO)C1CCN1, reaction energy -0.33 ± 0.03 eV, barrier 3.00 ± 0.04 eV
* CO[C@]1(C=N)C(=S)N2CC[C@H]21, reaction energy 0.10 ± 0.03 eV, barrier 3.40 ± 0.03 eV

Reactions of C[C@@H](Cl)[C@@H]1OC[SiH2]1
* C/C=C\OC[SiH2]Cl, reaction energy -1.43 ± 0.02 eV, barrier 1.39 ± 0.02 eV
* C[C@@H]1[SiH2]CO[C@H]1Cl, reaction energy -0.92 ± 0.02 eV, barrier 1.99 ± 0.02 eV
* C/C=C1/OC[SiH2]1.Cl, reaction energy 0.62 ± 0.02 eV, barrier 2.37 ± 0.02 eV
* C=CC1OC[SiH2]1.Cl, reaction energy 0.93 ± 0.02 eV, barrier 2.39 ± 0.02 eV
* C=O.CC(Cl)C=[SiH2], reaction energy 1.31 ± 0.02 eV, barrier 2.41 ± 0.09 eV
* C=[SiH2].CC(Cl)C=O, reaction energy 1.08 ± 0.02 eV, barrier 2.86 ± 0.03 eV
* C1O[SiH2]1.C=C(C)Cl, reaction energy 0.31 ± 0.02 eV, barrier 3.10 ± 0.02 eV

Reactions of CC1CNC(=S)C1=O
* CC1CN=C(S)C1=O, reaction energy 0.19 ± 0.02 eV, barrier 1.78 ± 0.02 eV
* CC1=C(O)C(=S)NC1, reaction energy -0.23 ± 0.02 eV, barrier 3.31 ± 0.03 eV
* CC(=C=O)CNC=S, reaction energy 0.96 ± 0.02 eV, barrier 3.42 ± 0.03 eV
* C=CCNC(=S)C=O, reaction energy 0.83 ± 0.02 eV, barrier 3.58 ± 0.03 eV
* CC(C=N)C(=O)C=S, reaction energy 1.26 ± 0.02 eV, barrier 3.76 ± 0.02 eV